Calculated reactions, lowest barriers found (gas phase, no zero-point energy; relative to separate molecules; products apart, ions in contact; closed-shell steps only; machine-learned potential)

Start: CC[C@H](N=O)[C@@](C)(Cl)C(N)N
  C=C(Cl)C(N)N.CC/C=N/O   ΔE +9.0 ± 0.8 kcal/mol; activation energy 47.2 ± 0.8 kcal/mol
  CC/C(N=O)=C(/C)C(N)N.Cl   ΔE +13.7 ± 0.8 kcal/mol; activation energy 55.1 ± 0.8 kcal/mol  (loss of hydrogen chloride)
  CC[C@H](N=O)[C@@](C)(Cl)C=N.N   ΔE +14.7 ± 0.8 kcal/mol; activation energy 61.2 ± 0.8 kcal/mol  (loss of ammonia)
  CC/C(=N\O)C(C)(Cl)C(N)N   ΔE -19.8 ± 0.8 kcal/mol; activation energy 68.5 ± 0.8 kcal/mol  ([1,3] hydrogen shift)
Start: CC(C)CC(=O)O.[CH2-][S+](C)C
  CC(C)CC(=O)[O-].C[S+](C)C   ΔE -20.5 ± 0.8 kcal/mol; activation energy -10.8 ± 0.8 kcal/mol  (hydrogen transfer between molecules)
  C.[CH2-][S+](C)OC(=O)CC(C)C   ΔE -8.7 ± 0.8 kcal/mol; activation energy 41.9 ± 0.8 kcal/mol
Start: C=C/C(=N\S)C(C)OC=O
  CC(OC=O)C1=CC[SH]=N1   ΔE +19.2 ± 0.7 kcal/mol; activation energy 36.3 ± 0.7 kcal/mol  (ring closure (ring of 5))
  C=C/C(=[NH+]\[S-])C(C)OC=O   ΔE +1.6 ± 0.7 kcal/mol; activation energy 49.7 ± 0.7 kcal/mol  ([1,2] hydrogen shift)
  C=CC(C=C)=NS.O=CO   ΔE +15.5 ± 0.7 kcal/mol; activation energy 49.8 ± 0.7 kcal/mol  (loss of formic acid)
  C=CC1=C(C)OC(O)N1S   ΔE +5.2 ± 0.7 kcal/mol; activation energy 57.6 ± 0.7 kcal/mol
  C[C@H]1O[C@@H]2OCC=C1N2S   ΔE +65.9 ± 0.7 kcal/mol; activation energy 71.1 ± 0.8 kcal/mol
Start: C=CCS/C=C/C1CO1
  C=CC[C@H](C=S)[C@@H]1CO1   ΔE +0.1 ± 0.6 kcal/mol; activation energy 25.7 ± 0.6 kcal/mol  ([3,3] sigmatropic shift)
  C=CC[C@H](C=S)[C@H]1CO1   ΔE +0.3 ± 0.6 kcal/mol; activation energy 33.6 ± 0.6 kcal/mol  ([3,3] sigmatropic shift)
  C=CC.S=C=CC1CO1   ΔE +23.0 ± 0.6 kcal/mol; activation energy 48.7 ± 0.6 kcal/mol  (loss of propene)
  C=CCSC/C=C\C=O   ΔE -21.8 ± 0.6 kcal/mol; activation energy 49.4 ± 0.6 kcal/mol
  C=CCSC1C=COC1   ΔE -21.8 ± 0.6 kcal/mol; activation energy 52.6 ± 0.7 kcal/mol  ([1,3] shift of a group)
  C1=CSC[C@H]([C@H]2CO2)C1   ΔE -22.7 ± 0.6 kcal/mol; activation energy 65.5 ± 0.6 kcal/mol
Start: CCC(=N)OOC
  C=O.CCC(N)=O   ΔE -59.8 ± 0.5 kcal/mol; activation energy 28.0 ± 0.6 kcal/mol  (loss of formaldehyde)
  CCC(=O)NOC   ΔE -31.3 ± 0.5 kcal/mol; activation energy 34.1 ± 2.1 kcal/mol  ([1,3] shift of a group)
  C/C=C(/N)OOC   ΔE +11.3 ± 0.5 kcal/mol; activation energy 68.8 ± 0.5 kcal/mol  ([1,3] hydrogen shift)
Start: O=C(CBr)Oc1ccccc1
  O=C=CBr.Oc1ccccc1   ΔE +38.2 ± 0.8 kcal/mol; activation energy 71.6 ± 0.8 kcal/mol
Start: C=CC(S/C=C/C1CCC1)S(C)=O
  CS(=O)/C=C/CC(C=S)C1CCC1   ΔE -2.1 ± 0.9 kcal/mol; activation energy 32.9 ± 0.9 kcal/mol  ([3,3] sigmatropic shift)
  C=C[C-]1SCC(C2CCC2)O[S+]1C   ΔE +11.0 ± 0.9 kcal/mol; activation energy 85.0 ± 1.0 kcal/mol
Start: CC(=O)C1=NC=NCC1O
  C=N/C=N\C(=C/O)C(C)=O   ΔE +16.0 ± 0.7 kcal/mol; activation energy 38.4 ± 0.7 kcal/mol  (ring opening)
  CC(=O)[C@H]1N=CN=C[C@H]1O   ΔE +5.4 ± 0.7 kcal/mol; activation energy 40.6 ± 0.7 kcal/mol  ([1,5] hydrogen shift)
  CC(=O)C1=C(O)CNC=N1   ΔE -18.0 ± 0.7 kcal/mol; activation energy 41.7 ± 0.7 kcal/mol  ([1,5] hydrogen shift)
  C[C@]1(O)O[C@@H]2CN=CN=C21   ΔE +21.9 ± 0.7 kcal/mol; activation energy 53.8 ± 0.7 kcal/mol
  CC(=O)c1ccncn1.O   ΔE -18.1 ± 0.7 kcal/mol; activation energy 55.6 ± 0.7 kcal/mol  (loss of water)
  CC(=O)[C@]12N=CN[C@H]1[C@H]2O   ΔE +6.9 ± 0.7 kcal/mol; activation energy 56.1 ± 0.7 kcal/mol
  CC(O)=C=N/C=N\CC=O   ΔE +39.6 ± 0.7 kcal/mol; activation energy 56.9 ± 0.7 kcal/mol
  CC(=O)/C=N/C=N\CC=O   ΔE +15.0 ± 0.7 kcal/mol; activation energy 95.6 ± 0.7 kcal/mol
Start: C=CC1(CO)C=CC=[NH+]1
  C=CC1=[NH+]C=CC1CO   ΔE -4.5 ± 0.6 kcal/mol; activation energy 22.6 ± 0.7 kcal/mol  ([1,5] shift of a group)
  C=CC1(C=[OH+])CC=CN1   ΔE +35.5 ± 0.7 kcal/mol; activation energy 49.8 ± 0.7 kcal/mol  ([1,3] hydrogen shift)
  C[C@H]1CO[C@@H]2C=C[NH+]=C12   ΔE +7.4 ± 0.6 kcal/mol; activation energy 77.3 ± 0.7 kcal/mol
Start: N[C@@H]1C[C@@H](N)C1
  CC(N)CC=N   ΔE -10.2 ± 0.4 kcal/mol; activation energy 61.2 ± 2.1 kcal/mol
  CC(N)/C=C/N   ΔE -8.5 ± 0.4 kcal/mol; activation energy 74.8 ± 2.0 kcal/mol
  C=C(N)C[CH-][NH3+]   ΔE +53.7 ± 0.4 kcal/mol; activation energy 84.8 ± 0.4 kcal/mol
Start: C=CC(S/C=C/N)C(=O)O
  NC(C=S)C/C=C\C(=O)O   ΔE -1.9 ± 0.7 kcal/mol; activation energy 21.9 ± 0.7 kcal/mol  ([3,3] sigmatropic shift)
  C=C[C@H]1SC[C@H](N)OC1=O   ΔE -4.0 ± 0.7 kcal/mol; activation energy 34.7 ± 0.7 kcal/mol
  C=C/C=C(/O)OC(N)C=S   ΔE +28.5 ± 0.7 kcal/mol; activation energy 39.8 ± 0.7 kcal/mol  ([3,3] sigmatropic shift)
  C/C=C/S/C=C/N.O=C=O   ΔE -7.8 ± 0.7 kcal/mol; activation energy 45.2 ± 0.7 kcal/mol  (loss of carbon dioxide)
  C=C=CC(=O)O.NCC=S   ΔE +36.9 ± 0.7 kcal/mol; activation energy 60.3 ± 0.7 kcal/mol
Start: C=C1[C@H](C#N)[C@H]1OC
  C=O.CC1=CC1C#N   ΔE +15.4 ± 0.6 kcal/mol; activation energy 57.3 ± 0.6 kcal/mol  (loss of formaldehyde)
  C#N.C=C1C=C1OC   ΔE +39.5 ± 0.6 kcal/mol; activation energy 89.8 ± 2.1 kcal/mol  (loss of hydrogen cyanide)